Calculated reactions, lowest barriers found (gas phase, electronic energies; products apart; ±0.6 kcal/mol)

product, barrier, reaction energy (kcal/mol)

From CC(C=N)C(C)(C)Br
Br.C=C(C)C(C)C=N	48.7	+22.3  (loss of hydrogen bromide)
C[C@H](C=N)[C@H](C)CBr	64.6	+5.0
C#N.CCC(C)(C)Br	100.9	+8.2  (loss of hydrogen cyanide)